Easiest reactions found, calculated (electronic energies, gas phase; reactants and products apart; closed-shell steps only; machine-learned potential)

Start: CC1(O)CN=C=CN1O

| product | barrier (kcal/mol) | reaction energy (kcal/mol) | kind |
|---|---|---|---|
| C=[N+]=C=C/N=C(/C)[O-].O | 21.6 ± 0.7 | -30.4 ± 0.6 | loss of water |
| CC1(O)C[NH+]=C=CN1[O-] | 35.7 ± 0.6 | -14.1 ± 0.6 |  |
| C=C(C)O.N#C/C=N\O | 37.5 ± 0.8 | -27.9 ± 0.6 | retro-[4+2] cycloaddition |
| CC1(O)C[N+]#CCN1[O-] | 51.6 ± 0.6 | -4.2 ± 2.1 | [1,3] hydrogen shift |

---

Start: CC[C@@H]1[C@H](Br)C[C@@H]1O

| product | barrier (kcal/mol) | reaction energy (kcal/mol) | kind |
|---|---|---|---|
| Br.CCC1=CCC1O | 69.7 ± 2.1 | 22.7 ± 0.6 | loss of hydrogen bromide |
| CC[C@H]1C=C[C@H]1Br.O | 70.5 ± 0.6 | 17.4 ± 0.6 | loss of water |
| CCCC(Br)CC=O | 77.6 ± 0.6 | -12.7 ± 0.6 |  |
| CC[C@@H](C=O)[C@@H](C)Br | 77.8 ± 0.6 | -13.2 ± 0.6 |  |
| C=C(Br)C(CC)CO | 80.3 ± 0.6 | -0.7 ± 0.6 |  |

---

Start: BSC1(C)CS1.C=CC(N)C=S

| product | barrier (kcal/mol) | reaction energy (kcal/mol) | kind |
|---|---|---|---|
| C=C[C@@H](N)CSBS[C@]1(C)CS1 | 9.6 ± 0.9 | -50.4 ± 0.8 | addition |
| C[C@@]1(SBCC[C@@H](N)C=S)CS1 | 11.5 ± 0.8 | -34.3 ± 0.8 | addition |

---

Start: C=C1C=C(C)CC1(C)S

| product | barrier (kcal/mol) | reaction energy (kcal/mol) | kind |
|---|---|---|---|
| CC1=C[C@@]2(C)S[C@@]2(C)C1 | 41.6 ± 0.7 | -3.5 ± 0.6 |  |
| C[C@@H]1C=C2CS[C@@]2(C)C1 | 52.1 ± 2.1 | 12.6 ± 0.7 |  |
| C=C1C=C(C)C=C1C.S | 58.6 ± 2.1 | 16.3 ± 0.6 | loss of hydrogen sulfide |
| C=C(C=C(C)C)C(C)=S | 75.8 ± 0.6 | 15.1 ± 0.6 |  |
| CC1=CC(C)(S)C(C)=C1 | 79.1 ± 0.6 | -1.5 ± 0.6 | [1,5] hydrogen shift |